Calculated reactions (gas phase, no zero-point energy; closed-shell steps only; machine-learned potential)

CC(O)(F)N(N)P
- CC(=O)N(N)P.F: Ea = 113 ± 2 kJ/mol  (loss of hydrogen fluoride)
- C[C-](O)N(N)[PH2+]F: Ea = 118 ± 2 kJ/mol  ([1,3] shift of a group)
- CC(O)(F)N([NH3+])[PH-]: Ea = 198 ± 2 kJ/mol  ([1,3] hydrogen shift)
- C/C(F)=N\N.OP: Ea = 240 ± 2 kJ/mol

* * *

CN(C)SSCS
- C=S.CN(C)SS: Ea = 202 ± 2 kJ/mol
- CN(C)SCSS: Ea = 245 ± 2 kJ/mol

* * *

CO[C@@H]1CC(=N)[C@H](C)[C@H]1C
- CO.C[C@H]1C=CC(=N)[C@@H]1C: Ea = 262 ± 3 kJ/mol  (loss of methanol)
- CC[C@@H](C)[C@@H](CC#N)OC: Ea = 401 ± 3 kJ/mol

* * *

C#C[C@@H](C)[C@](C)(F)[SiH](N)N
- C[C@@H]1C=C[Si](N)(N)[C@@]1(C)F: Ea = 220 ± 3 kJ/mol
- C=C(F)[SiH](N)N.C=C=CC: Ea = 248 ± 3 kJ/mol
- C=C=CC.CC(F)=[Si](N)N: Ea = 334 ± 3 kJ/mol

* * *

C=C1CN(C(C)=S)O1
- C=C1CN=C(C)SO1: Ea = 99 ± 9 kJ/mol  ([1,3] shift of a group)
- CC1=NCC(=O)CS1: Ea = 111 ± 9 kJ/mol  ([3,3] sigmatropic shift)
- C=C1CSC(C)=NO1: Ea = 177 ± 2 kJ/mol  ([3,3] sigmatropic shift)

* * *

CC1(C)CCCNS1
- CC1(C)CCC[NH+]1[S-]: Ea = 249 ± 9 kJ/mol  ([1,2] shift of a group)
- CC(C)=CCC[NH2+][S-]: Ea = 254 ± 2 kJ/mol
- CC(C)(S)CCC=N: Ea = 296 ± 9 kJ/mol
- CC(C)C1CCNS1: Ea = 398 ± 2 kJ/mol
- C=NSC(C)(C)CC: Ea = 448 ± 2 kJ/mol

* * *

C[C@@H]1C=NC[C@H]1Cl
- CC1=CCN=C1.Cl: Ea = 228 ± 2 kJ/mol  (loss of hydrogen chloride)
- CC1C=CN=C1.Cl: Ea = 242 ± 2 kJ/mol  (loss of hydrogen chloride)
- C[C@@H]1[C]NC[C@H]1Cl: Ea = 330 ± 2 kJ/mol  ([1,2] hydrogen shift)
- [C-]#[N+]CC(Cl)CC: Ea = 337 ± 2 kJ/mol
- Cl[C@@H]1CN[C@H]2C[C@@H]12: Ea = 381 ± 2 kJ/mol
- C=NC/C(C)=C\Cl: Ea = 388 ± 2 kJ/mol

* * *

C=CC(C)(C)C1CCNC1=S
- C=CC(C)(C)C1CCN=C1S: Ea = 161 ± 3 kJ/mol  ([1,3] hydrogen shift)
- C[C@@H]1SC2=NCC[C@@H]2C1(C)C: Ea = 212 ± 3 kJ/mol
- C=CC(C)(C)C(C)C(=S)N=C: Ea = 493 ± 3 kJ/mol